[2,3] sigmatropic shift, calculated (gas phase, electronic energies; closed-shell steps only)

(barrier; kcal/mol)
- NON1CC1=C=O → O=C([NH2+][O-])C1=NC1: 7.3 ± 0.5
- C=CCC([O-])C(=O)O → C=CCO/C=C(/[O-])O: 29.2 ± 0.3
- C=CCC([O-])c1ccncc1 → C=CCOC=C1C=C[N-]C=C1: 31.3 ± 0.8
- C=C(F)CC([O-])C(C)=O → C=C(F)CO/C=C(\C)[O-]: 31.8 ± 0.6
- C=CCC([O-])C=C → C=CCO/C=C\[CH2-]: 35.5 ± 0.3
- C=CCC(=C)CC[O-] → C=CCC(=C)CO[CH2-]: 53.1 ± 0.4
- C=C(N)CC[O-] → C=C(N)CO[CH2-]: 63.6 ± 2.0